Calculated reactions, lowest barriers found (electronic energies, gas phase; reactants and products apart; closed-shell steps only)

**C[Si@@H]1OP(S)[C@]2(Cl)[C@H](O)N12**
  C[Si@H]1N[C@@](Cl)(C=O)P(S)O1   activation energy 43.0 ± 0.7 kcal/mol, ΔE -20.1 ± 0.7 kcal/mol
  C[Si@H]1N=C(O)[C@@H](Cl)P(S)O1   activation energy 56.8 ± 2.1 kcal/mol, ΔE -30.8 ± 0.7 kcal/mol
**CC1(C=O)CSC1**
  C=O.CC1=CSC1   activation energy 70.3 ± 0.5 kcal/mol, ΔE +31.0 ± 0.5 kcal/mol  (loss of formaldehyde)
  CCC1(C=O)CS1   activation energy 83.2 ± 0.5 kcal/mol, ΔE -4.8 ± 0.5 kcal/mol
**CCSC(C)S.CNC(S)CBr**
  CCS.C[C@@H](S)N(C)[C@H](S)CBr   activation energy 68.8 ± 2.2 kcal/mol, ΔE +6.7 ± 0.8 kcal/mol
**CC[C@@]1(Br)CC=C[C@H]1OC**
  C=O.CCC1(Br)C=CCC1   activation energy 49.1 ± 0.7 kcal/mol, ΔE +8.0 ± 0.7 kcal/mol  (loss of formaldehyde)
**CCCC(OC)C(C)C**
  CC/C=C/C(C)C.CO   activation energy 70.0 ± 0.4 kcal/mol, ΔE +16.1 ± 0.4 kcal/mol  (loss of methanol)
  CCCC=C(C)C.CO   activation energy 71.1 ± 0.4 kcal/mol, ΔE +15.1 ± 0.4 kcal/mol  (loss of methanol)
**CN/C(SC)=C(/C)O**
  CN=C=C(C)O.CS   activation energy 73.2 ± 0.6 kcal/mol, ΔE +38.9 ± 0.6 kcal/mol  (loss of methanethiol)
  C=C=C(NC)SC.O   activation energy 86.2 ± 0.6 kcal/mol, ΔE +33.6 ± 0.6 kcal/mol  (loss of water)
  C.CNC(=C=O)SC   activation energy 99.7 ± 0.6 kcal/mol, ΔE +25.4 ± 0.6 kcal/mol  (loss of methane)
**CC1(N)C[O+]=C(Br)[B-]([SiH3])(Br)C1**
  CC(=N)C/[O+]=C(/Br)[B-](C)([SiH3])Br   activation energy 105.1 ± 0.8 kcal/mol, ΔE +26.9 ± 0.8 kcal/mol
**NC(F)(N=C=O)C1=NC1**
  N#CCC(=O)/N=C(/N)F   activation energy 33.1 ± 0.6 kcal/mol, ΔE -41.1 ± 0.6 kcal/mol
  NC1=NC(=O)N2CC12F   activation energy 36.0 ± 0.6 kcal/mol, ΔE -22.6 ± 0.6 kcal/mol
  N#CO.N=C(F)C1=NC1   activation energy 40.3 ± 0.6 kcal/mol, ΔE +38.4 ± 0.6 kcal/mol
  N=C(F)C1=NC1.N=C=O   activation energy 54.5 ± 0.7 kcal/mol, ΔE +13.7 ± 0.6 kcal/mol  (loss of isocyanic acid)